Ring closure (ring of 5): 4 computed examples (gas phase, no zero-point energy)

reaction energy, barrier in kJ/mol
C=CC(=S)N=S>>[S-]C1=CC[S+]=N1  3 ± 9  82 ± 9
C=C=C(Br)/C(N=S)=N\O>>C=C1[S+]=NC([N-]O)=C1Br  -105 ± 9  55 ± 9
C=C(C)N(C)C#CO>>CC1=[N+](C)[C-]=C(O)C1  -30 ± 3  121 ± 2
C#CNN=C>>[C-]1=CCN=[NH+]1  39 ± 2  156 ± 2